Calculated reaction energies (gas phase, no zero-point energy; closed-shell steps only; from a machine-learned potential, ±0.8 kcal/mol)

reaction, reaction energy (kcal/mol)
C=C1CCN[C@H]2CCO[C@]12O>>C=C1CCNC(CCO)C1=O  +3.4
C=C1CCN[C@H]2CCO[C@]12O>>C=CC(=C)[C@@]1(O)OCC[C@@H]1N  +11.9
C=C1CCN[C@H]2CCO[C@]12O>>C=C(CCN)C1(O)C=CCO1  +16.4
C=C1CCN[C@H]2CCO[C@]12O>>C=C1CCN=CC1(O)OCC  +13.2
CC[C@H]1[C@H](C)N(O)[C@@H]1O>>CC[C@H](C=O)[C@H](C)NO  -2.9